Calculated reactions (gas phase, no zero-point energy; relative to separate molecules; ±3 kJ/mol)

product, barrier (kJ/mol)

C=C=C=NC=S.SC=C=CCl
C=C=C1N=CS/C(=C/Cl)C1S	31  ([4+2] cycloaddition)
C=C=C=NC1S[SH+]C=C1[CH-]Cl	37  ([3+2] cycloaddition)
C=C=C(/N=C/[S-])/C(C=[SH+])=C/Cl	78  (addition)
C=C=C(NC=S)/C(C=S)=C/Cl	78  (addition)
C=C=C(N=C=S)C(S)/C=C\Cl	91  (addition)
C=C=C/N=C\SSC=C=CCl	107  (addition)